Easiest reactions found, calculated (gas phase, electronic energies; reactants and products apart; closed-shell steps only)

**CS[C@H]([C@@H](C)Cl)C(C)(C)Br**

| product | barrier (eV) | reaction energy (eV) |
|---|---|---|
| Br.C=C(C)[C@H](SC)[C@@H](C)Cl | 1.93 ± 0.03 | 0.63 ± 0.03 |
| C=CC(SC)C(C)(C)Br.Cl | 2.23 ± 0.03 | 0.60 ± 0.03 |

**O[C@@H]1O[C@H](C#CF)O1**

| product | barrier (eV) | reaction energy (eV) |
|---|---|---|
| O=CC#CF.O=CO | 1.29 ± 0.02 | -0.50 ± 0.02 |
| O=COC=C=C(O)F | 2.30 ± 0.02 | -1.52 ± 0.02 |

**C=CC(O)C(C)(C)CN**

| product | barrier (eV) | reaction energy (eV) |
|---|---|---|
| C/C=C\O.C=C(C)CN | 2.60 ± 0.03 | 1.01 ± 0.03 |
| C=C=CC(C)(C)CN.O | 3.58 ± 0.03 | 1.12 ± 0.03 |
| C=C.CC(C)(C=O)CN | 3.98 ± 0.03 | 0.72 ± 0.03 |
| C=CC=O.CC(C)CN | 4.01 ± 0.03 | 0.67 ± 0.03 |
| C[C@H]1C[C@@](C)(CN)[C@@H]1O | 4.35 ± 0.03 | 0.09 ± 0.03 |
| C[C@]1(CN)CCC[C@@H]1O | 4.73 ± 0.03 | -0.55 ± 0.03 |

**C=C(CO)[C@H](C)C(=O)[C@H](C)Cl**

| product | barrier (eV) | reaction energy (eV) |
|---|---|---|
| C=CC(=O)C(C)C(=C)CO.Cl | 2.74 ± 0.03 | 0.78 ± 0.03 |
| C[C@@H]1C(=O)[C@](C)(Cl)[C@]1(C)CO | 2.84 ± 0.09 | -0.07 ± 0.03 |
| C=C(CO)C(C)/C(O)=C(/C)Cl | 3.03 ± 0.03 | 0.38 ± 0.03 |
| C=C[C@H](C)C(=O)[C@H](C)Cl.C=O | 4.11 ± 0.03 | 0.94 ± 0.03 |

**CC1=C=C(CN)CCO1**

| product | barrier (eV) | reaction energy (eV) |
|---|---|---|
| C=C(C#CC)CN.C=O | 1.65 ± 0.03 | 0.40 ± 0.03 |
| C=C.CC(=O)C#CCN | 1.75 ± 0.03 | 0.22 ± 0.03 |
| CC=C=C(CN)CC=O | 2.75 ± 0.03 | -0.81 ± 0.03 |

**COC(/C(C)=N/N)=C(\C)NO**

| product | barrier (eV) | reaction energy (eV) |
|---|---|---|
| COC(/C(C)=N/O)=C(\C)NN | 0.51 ± 0.03 | -0.12 ± 0.03 |
| COC1=C(C)N(N)C1(C)NO | 1.75 ± 0.03 | 0.76 ± 0.03 |
| C.COC(=C=NN)/C(C)=N\O | 4.14 ± 0.03 | 1.09 ± 0.03 |

**COC(S)C#N.O=CC/C=C/O**

| product | barrier (eV) | reaction energy (eV) |
|---|---|---|
| COC(S)C(=N)O/C=C\C=C\O | 1.50 ± 0.04 | -0.43 ± 0.04 |
| CO[C@H](C#N)S[C@H](O)CCC=O | 1.52 ± 0.04 | -1.03 ± 0.04 |
| COC(S)=C=NC(O)C/C=C/O | 1.58 ± 0.04 | 0.48 ± 0.04 |
| CO[C@H](C#N)S[C@H](O)C/C=C/O | 1.59 ± 0.04 | -0.66 ± 0.04 |

**CC[C@H](N)[C@H](N)/C(Cl)=N\CN**

| product | barrier (eV) | reaction energy (eV) |
|---|---|---|
| CCC=N.N/C=C(\Cl)NCN | 2.10 ± 0.03 | 0.93 ± 0.03 |
| C=N.CC[C@H](N)[C@H](N)C(=N)Cl | 2.46 ± 0.04 | 0.70 ± 0.03 |
| C/C=C/C(N)/C(Cl)=N\CN.N | 3.46 ± 0.03 | 0.75 ± 0.03 |
| CCC=N.NC/N=C(/Cl)CN | 4.15 ± 0.03 | 0.84 ± 0.03 |

**CC/C(Cl)=N/C(C)CC**

| product | barrier (eV) | reaction energy (eV) |
|---|---|---|
| C/C=C(\Cl)NC(C)CC | 3.07 ± 0.03 | 0.47 ± 0.03 |
| CCC(C)NC1(Cl)CC1 | 3.56 ± 0.09 | 0.85 ± 0.03 |

**C#CC/C=C/S.CCOc1ncon1**

| product | barrier (eV) | reaction energy (eV) |
|---|---|---|
| C#CC[C@H](C=S)[C@@H]1NC(OCC)=NO1 | 1.09 ± 0.04 | 0.05 ± 0.04 |
| C=C(C/C=C/S)CCOc1ncon1 | 3.55 ± 0.04 | -1.52 ± 0.04 |

**CCC#CC(N=N)PC**

| product | barrier (eV) | reaction energy (eV) |
|---|---|---|
| CCC=C=CPC.N#N | 0.47 ± 0.03 | -2.39 ± 0.03 |
| C=P.CCC#C/C=N/N | 1.86 ± 0.03 | 0.99 ± 0.03 |

**O=C/C(Br)=C1/CS1**

| product | barrier (eV) | reaction energy (eV) |
|---|---|---|
| C=C1SOC=C1Br | 1.31 ± 0.09 | 0.07 ± 0.02 |
| SCC#CBr.[C-]#[O+] | 2.60 ± 0.02 | 0.82 ± 0.02 |